[1,5] hydrogen shift: 15 computed examples (electronic energies, gas phase; closed-shell steps only; from a machine-learned potential)

barrier, reaction energy in kcal/mol
CC(=N)/C(CN)=C(\C)O → CC(=O)/C(CN)=C(/C)N: 61.5 ± 0.6, -13.2 ± 0.6
C=C/C=C(/C#N)C=O → C/C=C\C(=C=O)C#N: 32.3 ± 0.6, 1.1 ± 0.6
C=C/C=C(/C#CC)C(=O)Br → C=C=C/C(C#CC)=C(\O)Br: 47.8 ± 0.7, 28.9 ± 0.7
C=C/C=C(\C(=O)C(F)F)C(F)F → C=C=C/C(=C(\O)C(F)F)C(F)F: 41.4 ± 0.9, 16.1 ± 0.8
C=C/C=C(/N)C(=O)Cl → C=C=C/C(N)=C(\O)Cl: 51.1 ± 0.6, 29.6 ± 0.6
C=C/C=C(\CF)C(=O)C(F)(F)F → C/C=C\C(=C/F)C(=O)C(F)(F)F: 37.6 ± 0.8, -0.8 ± 0.8
C=C/C=C(\CF)C(=O)CN → C/C=C\C(=C/F)C(=O)CN: 39.4 ± 0.7, 0.6 ± 0.7
C=C/C=C(/C(=O)C1CCC1)[N+](=O)[O-] → C=C/C=C(/C([O-])=C1CCC1)[N+](=O)O: 60.8 ± 2.4, 44.9 ± 2.2
C=NC1=C(C)C(C)N1 → C/N=C1/NC(C)=C1C: 84.6 ± 0.6, -4.7 ± 0.6
C=C/C=C(/C=O)CN → C=C=C/C(=C\[O-])C[NH3+]: 54.6 ± 0.6, 49.3 ± 0.6
C=C/C=C(\S)C(=O)C(=O)O → C/C=C\C(=S)C(=O)C(=O)O: 29.1 ± 0.7, 5.0 ± 0.7
C=C/C=C(/CC)C(N)=O → C/C=C/C(=C\C)C(N)=O: 84.7 ± 0.6, -1.0 ± 0.6
C=C/C=C(\C=O)CC(C)=O → C=C=C/C(=C\O)CC(C)=O: 44.9 ± 0.4, 21.6 ± 0.4
C=C/C=C(\C=O)C(=O)B(O)O → C/C=C\C(=C=O)C(=O)B(O)O: 30.5 ± 0.8, -5.7 ± 0.8
C=N/C(C)=C(/F)CO → C/N=C(C)\C(F)=C\O: 39.4 ± 0.6, -1.1 ± 0.6